Calculated start, saddle point and product (electronic energies, gas phase; ±0.6 kcal/mol)

CCC#CC(O)(S)CN → CCC#CC(=S)CN.O (loss of water)

20
reactant, positions in Å
C 1.22 -3.21 1.15
C 1.14 -1.85 1.85
C 0.68 -0.80 0.96
C 0.31 0.06 0.19
C -0.15 1.11 -0.73
O 0.64 2.28 -0.63
S -0.03 0.37 -2.40
C -1.58 1.54 -0.37
N -2.16 2.57 -1.20
H 1.88 -3.16 0.29
H 1.59 -3.97 1.84
H 0.23 -3.51 0.80
H 0.47 -1.91 2.71
H 2.12 -1.58 2.24
H 1.54 2.05 -0.87
H -0.40 1.49 -3.04
H -2.22 0.65 -0.39
H -1.54 1.90 0.66
H -2.35 2.22 -2.13
H -1.52 3.35 -1.28

20
transition state, 39.5 kcal/mol above the reactant
C 1.41 -3.13 1.12
C 1.28 -1.75 1.76
C 0.68 -0.78 0.85
C 0.17 -0.03 0.05
C -0.46 0.88 -0.88
O 0.53 2.11 -1.07
S -0.46 0.38 -2.61
C -1.76 1.48 -0.33
N -2.39 2.48 -1.15
H 2.03 -3.08 0.23
H 1.87 -3.83 1.82
H 0.43 -3.51 0.83
H 0.68 -1.81 2.67
H 2.26 -1.38 2.06
H 1.38 1.84 -0.69
H 0.50 1.77 -2.16
H -2.44 0.63 -0.20
H -1.55 1.89 0.66
H -2.48 2.12 -2.10
H -1.81 3.30 -1.21

20
product, 3.0 kcal/mol relative to the reactant
C 0.91 -3.85 0.99
C 0.77 -2.53 1.75
C 0.34 -1.43 0.89
C 0.01 -0.55 0.13
C -0.40 0.54 -0.69
O 0.80 3.95 -1.78
S 0.08 0.65 -2.25
C -1.32 1.53 0.01
N -1.82 2.65 -0.74
H 1.65 -3.75 0.20
H 1.22 -4.64 1.67
H -0.04 -4.13 0.54
H 0.05 -2.64 2.57
H 1.72 -2.25 2.20
H 1.44 4.45 -2.28
H 0.67 3.13 -2.26
H -2.16 0.93 0.38
H -0.79 1.88 0.89
H -2.18 2.35 -1.64
H -1.09 3.32 -0.92

Bond lengths, start to saddle to product (Å; atoms in order): C5-O6 1.41, 1.60, 3.77; S7-H16 1.34, 1.75, 2.54; O6-H16 2.74, 1.15, 0.96


O=[N+]([O-])C[SiH2]C(F)(F)F → C=[N+]([O-])O[SiH2]C(F)(F)F ([1,3] shift of a group)

13
reactant, positions in Å
Si 0.19 0.19 0.83
C 0.29 -0.41 -0.96
C -1.65 0.71 1.01
F -1.93 1.22 2.23
F -1.99 1.65 0.11
F -2.49 -0.33 0.82
N 1.72 -0.71 -1.26
O 2.04 -0.94 -2.41
O 2.48 -0.70 -0.29
H 0.99 1.40 1.04
H 0.43 -0.88 1.80
H -0.26 -1.34 -1.12
H -0.06 0.31 -1.69

13
transition state, 23.1 kcal/mol above the reactant
Si 0.48 0.15 0.80
C 0.07 -0.20 -1.31
C -1.42 0.41 1.06
F -1.69 0.88 2.29
F -1.99 1.26 0.18
F -2.11 -0.76 0.94
N 1.41 -0.54 -1.28
O 2.26 -0.40 -2.11
O 1.72 -0.89 -0.03
H 1.08 1.48 0.73
H 0.73 -0.55 2.08
H -0.54 -1.07 -1.07
H -0.23 0.38 -2.17

13
product, -8.1 kcal/mol relative to the reactant
Si 0.79 0.17 0.99
C -0.05 -1.32 -2.28
C -0.82 1.11 1.47
F -0.86 1.33 2.80
F -0.96 2.31 0.89
F -1.92 0.39 1.17
N 0.19 -0.57 -1.26
O 0.13 0.69 -1.14
O 0.56 -1.16 -0.08
H 1.91 1.07 0.71
H 1.08 -0.64 2.18
H 0.07 -2.38 -2.15
H -0.35 -0.83 -3.18

Bond lengths, start to saddle to product (Å; atoms in order): Si1-C2 1.88, 2.18, 3.69; Si1-O9 2.69, 1.81, 1.71


C[SiH2]SC → C=[SiH2].CS (loss of methanethiol)

12
reactant, positions in Å
Si 0.02 -0.34 -1.15
C 0.75 1.32 -0.74
S -1.65 -0.82 0.07
C -0.82 -0.88 1.69
H 1.05 -1.38 -0.97
H -0.49 -0.38 -2.53
H 0.00 2.11 -0.85
H 1.12 1.34 0.29
H 1.59 1.54 -1.40
H 0.02 -1.56 1.66
H -1.55 -1.25 2.40
H -0.49 0.11 1.99

12
transition state, 75.3 kcal/mol above the reactant
Si 0.48 -0.37 -1.23
C 0.78 1.31 -0.88
S -1.56 -0.49 0.06
C -0.73 -0.69 1.65
H 1.19 -1.46 -0.56
H -0.09 -0.78 -2.53
H -0.93 0.81 -0.17
H 1.51 1.61 -0.14
H 0.58 2.06 -1.64
H -0.48 -1.74 1.78
H -1.39 -0.37 2.45
H 0.18 -0.09 1.66

12
product, 63.3 kcal/mol relative to the reactant
Si 0.72 -0.47 -1.43
C 1.64 0.83 -0.82
S -1.82 -0.79 0.19
C -0.98 -0.20 1.67
H 0.97 -1.86 -1.02
H -0.17 -0.32 -2.59
H -2.25 0.40 -0.24
H 2.35 0.69 -0.02
H 1.50 1.84 -1.17
H -0.51 -1.07 2.12
H -1.68 0.23 2.37
H -0.20 0.51 1.40

Bond lengths, start to saddle to product (Å; atoms in order): Si1-S3 2.12, 2.42, 3.03; C2-H7 1.09, 1.91, 3.95; S3-H7 3.49, 1.47, 1.34